Substituent effects on [R]C1CNC1=O, computed (gas phase, electronic energies; closed-shell steps only; lowest routes found)

R = methylthio: CSC1CNC1=O → CSC1CN1C=O

| R | barrier (kJ/mol) | reaction energy (kJ/mol) |
|---|---|---|
| methoxy | 385 ± 2 | +70 ± 2 |
| 2-thienyl | 394 ± 3 | +88 ± 3 |
| propynyl | 396 ± 2 | +86 ± 2 |
| fluoro | 396 ± 9 | +76 ± 2 |
| 4-aminophenyl | 398 ± 4 | +80 ± 4 |
| ethynyl | 399 ± 2 | +88 ± 2 |
| acetoxy | 399 ± 3 | +80 ± 3 |
| phenoxy | 400 ± 4 | +77 ± 4 |
| cyclopropyl | 401 ± 2 | +87 ± 2 |
| 4-chlorophenyl | 402 ± 4 | +81 ± 4 |
| trifluoromethoxy | 403 ± 9 | +77 ± 3 |
| 4-(trifluoromethyl)phenyl | 403 ± 4 | +83 ± 4 |
| chloro | 404 ± 2 | +84 ± 2 |
| benzyl | 405 ± 4 | +83 ± 4 |
| methylthio | 405 ± 2 | +89 ± 2 |
| cyclobutyl | 405 ± 3 | +86 ± 3 |
| 4-pyridyl | 406 ± 3 | +83 ± 3 |
| allyl | 407 ± 2 | +86 ± 2 |
| cyanomethyl | 408 ± 9 | +89 ± 2 |
| propargyl | 409 ± 9 | +87 ± 2 |
| carbamoyl | 413 ± 2 | +95 ± 2 |
| trifluoromethyl | 414 ± 9 | +91 ± 3 |
| difluoromethyl | 414 ± 9 | +96 ± 2 |
| hydroxymethyl | 417 ± 9 | +81 ± 2 |